Computed reactions, easiest found (electronic energies, gas phase; products apart; closed-shell steps only; from a machine-learned potential, ±3 kJ/mol)

From COP(=O)(OC)OCc1ccccc1
  COP(O)OC.O=Cc1ccccc1   activation energy 403 kJ/mol, energy change 203 kJ/mol

From COP(=O)(OC)OCP(C)C
  COP1(O)(OC)CP(C)CO1   activation energy 270 kJ/mol, energy change 120 kJ/mol
  COP1(O)(OCP(C)C)CO1   activation energy 286 kJ/mol, energy change 207 kJ/mol
  C=O.CO[PH](=O)OCP(C)C   activation energy 424 kJ/mol, energy change 183 kJ/mol  (loss of formaldehyde)
  COP1(C)(OC)OCP(C)O1   activation energy 441 kJ/mol, energy change 85 kJ/mol
  CO[PH]1(OC)OCP(C)CO1   activation energy 506 kJ/mol, energy change 234 kJ/mol

From COP(=O)(OC)OCc1ccncc1
  COP1(O)(OC)OC1c1ccncc1   activation energy 256 kJ/mol, energy change 183 kJ/mol
  COP12(OC)OCC3=CC(N=CC31)O2   activation energy 331 kJ/mol, energy change 306 kJ/mol

From COP(=O)(OC)OCCO
  COP1(O)(OC)OCCO1   activation energy 136 kJ/mol, energy change 49 kJ/mol
  C=CO.COP(=O)(O)OC   activation energy 209 kJ/mol, energy change 53 kJ/mol
  COP1(O)(OC)OC1CO   activation energy 298 kJ/mol, energy change 209 kJ/mol
  COP1(O)(OCCO)CO1   activation energy 300 kJ/mol, energy change 212 kJ/mol
  C=COP(=O)(OC)OC.O   activation energy 336 kJ/mol, energy change 60 kJ/mol  (loss of water)
  COP(=O)(OC)OCC=O.[H][H]   activation energy 406 kJ/mol, energy change 122 kJ/mol  (loss of hydrogen)
  C=O.CO[PH](=O)OCCO   activation energy 460 kJ/mol, energy change 188 kJ/mol  (loss of formaldehyde)

From COP(=O)(OC)OCc1cccs1
  COP(=O)(OC)O/C=C\C=C/C=S   activation energy 408 kJ/mol, energy change 133 kJ/mol
  COP(=O)(OC)OCC=C=CC=S   activation energy 438 kJ/mol, energy change 196 kJ/mol

From COP(=O)(OC)OCC(C)(C)C
  CCC(C)(C)OP(=O)(OC)OC   activation energy 273 kJ/mol, energy change -11 kJ/mol
  COP1(O)(OCC(C)(C)C)CO1   activation energy 283 kJ/mol, energy change 200 kJ/mol
  COP1(O)(OC)OC1C(C)(C)C   activation energy 289 kJ/mol, energy change 209 kJ/mol
  CC(C)(C)C=O.CO[PH](=O)OC   activation energy 425 kJ/mol, energy change 171 kJ/mol
  CO[PH]1(OC)OCC(C)(C)CO1   activation energy 502 kJ/mol, energy change 205 kJ/mol